Computed reactant, transition state and product (gas phase, no zero-point energy; from a machine-learned potential, ±3 kJ/mol)

CCC1(C#CF)NN1 → CCC12[C-]=C(F)[NH+]1N2 (ring closure (ring of 4))

Start (Å)
C -1.9 0.2 0.7
C -0.8 -0.6 0.1
C 0.5 0.1 -0.2
C 1.5 -0.6 -0.9
C 2.4 -1.2 -1.5
F 3.2 -1.9 -2.1
N 1.0 1.0 0.9
N 0.5 1.6 -0.4
H -2.7 -0.5 1.0
H -1.5 0.7 1.6
H -2.3 1.0 0.1
H -0.5 -1.5 0.6
H -1.1 -1.0 -0.9
H 2.0 1.0 0.9
H -0.4 1.9 -0.2

Saddle point (Å), 203 kJ/mol above the start
C -1.8 0.3 0.7
C -0.9 -0.8 0.3
C 0.5 -0.4 0.1
C 1.5 -1.3 -0.6
C 1.9 -0.4 -1.4
F 2.6 0.0 -2.4
N 1.1 0.7 0.8
N 0.9 0.9 -0.7
H -2.8 -0.0 0.9
H -1.4 0.8 1.6
H -1.9 1.1 -0.1
H -0.8 -1.6 1.1
H -1.2 -1.3 -0.6
H 2.1 0.6 0.9
H 0.2 1.6 -0.9

Product (Å), +189 kJ/mol from the start
C -1.8 0.3 0.8
C -0.9 -0.8 0.3
C 0.5 -0.4 0.1
C 1.6 -1.3 -0.6
C 1.8 -0.3 -1.4
F 2.6 0.1 -2.3
N 1.1 0.7 0.8
N 0.9 0.8 -0.7
H -2.8 -0.0 0.9
H -1.4 0.8 1.7
H -1.8 1.1 -0.0
H -0.9 -1.6 1.1
H -1.2 -1.3 -0.6
H 2.1 0.5 0.9
H 0.3 1.5 -1.1

Changing bonds at start, saddle and product (Å; atoms numbered as listed): C5–N8 3.52, 1.78, 1.51